Isomers, calculated energies in kcal/mol (gas phase, electronic energies; best shapes found; machine-learned potential, ±0.6 kcal/mol)

CC1C[SiH2]OC1=C(O)O < C/C(C[SiH3])=C(/O)C(=O)O < CC(C[SiH3])C(=O)C(=O)O
0.0, 12.8, 13.7